Calculated reaction path (gas phase, electronic energies; from a machine-learned potential, ±3 kJ/mol)

CCNOC(O)(O)Br → Br.CCNOC(=O)O (loss of hydrogen bromide)

Reactant (Å):
C -2.15 1.03 0.75
C -1.27 -0.10 0.26
N 0.13 0.31 0.41
O 0.97 -0.83 0.17
C 1.86 -0.54 -0.87
O 2.83 -1.47 -0.89
O 2.40 0.68 -0.79
Br 0.78 -0.69 -2.61
H -3.19 0.77 0.63
H -1.95 1.95 0.20
H -1.98 1.23 1.82
H -1.44 -0.29 -0.80
H -1.46 -1.02 0.81
H 0.30 0.49 1.40
H 2.44 -2.31 -1.14
H 1.67 1.27 -0.56

Transition state (Å), 40 kJ/mol above it:
C -2.03 1.16 0.69
C -1.16 -0.00 0.25
N 0.22 0.31 0.63
O 1.03 -0.86 0.34
C 1.92 -0.58 -0.59
O 2.74 -1.53 -0.91
O 2.21 0.63 -0.85
Br 0.43 -1.38 -2.68
H -3.06 0.96 0.42
H -1.72 2.08 0.20
H -1.99 1.31 1.77
H -1.18 -0.14 -0.83
H -1.48 -0.94 0.72
H 0.29 0.35 1.64
H 2.24 -2.04 -1.61
H 1.49 1.16 -0.42

Product (Å), at -54 kJ/mol:
C -1.86 1.53 0.73
C -1.09 0.42 0.04
N 0.23 0.30 0.68
O 0.87 -0.86 0.11
C 2.03 -0.55 -0.55
O 2.60 -1.42 -1.13
O 2.41 0.70 -0.46
Br 0.29 -3.57 -2.34
H -2.84 1.64 0.27
H -1.33 2.48 0.64
H -2.01 1.31 1.78
H -0.91 0.66 -1.01
H -1.62 -0.53 0.09
H 0.10 0.03 1.65
H 1.36 -2.80 -1.78
H 1.72 1.14 0.08

Changing bonds at start, saddle and product (Å; atoms numbered as listed): C5–Br8 2.05, 2.69, 3.91; O6–H15 0.96, 1.00, 1.96; Br8–H15 2.75, 2.20, 1.43